Computed reactions, easiest found (gas phase, no zero-point energy; reactants and products apart; ±0.7 kcal/mol)

C=[N+](C)[O-].F/C=C/CCl

| product | barrier (kcal/mol) | reaction energy (kcal/mol) | kind |
|---|---|---|---|
| CN1C[C@@H](CCl)[C@H](F)O1 | 13.1 | -40.5 | [3+2] cycloaddition |

C=[N+](C)[O-].COc1ccc(/C=C\CCl)cc1

| product | barrier (kcal/mol) | reaction energy (kcal/mol) | kind |
|---|---|---|---|
| C=CC(ON(C)CCl)c1ccc(OC)cc1 | 22.9 | -14.3 |  |

C=[N+](C)[O-].F/C=C\CCl

| product | barrier (kcal/mol) | reaction energy (kcal/mol) | kind |
|---|---|---|---|
| CN1C[C@@H](CCl)[C@@H](F)O1 | 14.6 | -39.1 | [3+2] cycloaddition |
| C=CC(F)ON(C)CCl | 20.9 | -23.6 |  |
| CN(CCl)OC/C=C\F | 32.9 | -14.6 |  |
| CN(O)C/C(=C/F)CCl | 36.5 | -23.0 | addition |

C#CC/C=C/CCl.C=[N+](C)[O-]

| product | barrier (kcal/mol) | reaction energy (kcal/mol) | kind |
|---|---|---|---|
| CN1CC=C(C/C=C/CCl)O1 | 13.7 | -47.4 | [3+2] cycloaddition |
| CN1CC(C/C=C/CCl)=CO1 | 15.3 | -45.2 | [3+2] cycloaddition |

C=[N+](C)[O-].CC(=O)O/C=C\CCl

| product | barrier (kcal/mol) | reaction energy (kcal/mol) | kind |
|---|---|---|---|
| CC(=O)O[C@@H]1CN(C)O[C@@H]1CCl | 11.4 | -32.2 | [3+2] cycloaddition |
| CC(=O)O/C=C\CON(C)CCl | 33.2 | -14.8 |  |
| C/C(O/C=C\CCl)=[O+]/[O-].C=NC | 80.8 | +73.6 | substitution at oxygen |

C=[N+](C)[O-].NC/C=C/CCl

| product | barrier (kcal/mol) | reaction energy (kcal/mol) | kind |
|---|---|---|---|
| CN1C[C@@H](CCl)[C@H](CN)O1 | 12.8 | -34.2 | [3+2] cycloaddition |
| CN(O)CNC/C=C/CCl | 23.9 | -15.7 | addition |
| NC/C=C/CCl.[CH]N(C)O | 28.3 | +28.9 |  |
| CN(O)CC(N)/C=C/CCl | 42.3 | -22.2 | addition |